Ring opening, calculated (gas phase, electronic energies; closed-shell steps only; from a machine-learned potential)

(barrier, reaction energy; kJ/mol)
BC1CC(C)=C1N>>B/C=C(/N)C(=C)C  50 ± 2  -68 ± 2
CN(C)C1=C(O)C1>>C=C(O)[C]N(C)C  101 ± 2  -40 ± 2
COC(=O)C1CC(=O)N1>>C=C([O-])/[NH+]=C/C(=O)OC  210 ± 9  142 ± 3
O=C1CC(CO)N1>>C=C([O-])/[NH+]=C/CO  239 ± 2  143 ± 2
C=CC1(C)C=C(F)O1>>C=C/C(C)=C/C(=O)F  68 ± 2  -178 ± 2
CC(=C=C=O)N1CO1>>C=[N+]([O-])C(C)=C=C=O  150 ± 3  -31 ± 2
O=C1NCC1c1ccc(C(F)(F)F)cc1>>C=[NH+]/C([O-])=C\c1ccc(C(F)(F)F)cc1  228 ± 9  149 ± 4
O=C1N[C@H](CCl)[C@H]1O>>[O-]C(=C/O)/[NH+]=C\CCl  237 ± 9  165 ± 9
O=C1N[C@H](CCO)[C@H]1C1CCC1>>[O-]C(=C/C1CCC1)/[NH+]=C\CCO  265 ± 9  177 ± 4
C#CC[C@H]1NC(=O)[C@H]1Oc1ccccc1>>C#CC/C=[NH+]\C([O-])=C\Oc1ccccc1  222 ± 4  194 ± 4
O=CC1CNC1=O>>C=[NH+]C(=O)/C=C\[O-]  201 ± 2  56 ± 2
CCC1=C(Cl)C1NC>>CC/C([C]Cl)=C/NC  98 ± 3  20 ± 2
O=C(O)[C@H]1C(=O)N[C@@H]1CO>>O=C(/C=C(/[O-])O)/[NH+]=C\CO  215 ± 3  97 ± 3
FCN=C=C1CN1>>C=C([NH-])C#[N+]CF  145 ± 9  55 ± 2
CP(C)C1CC(=O)N1>>C=C([O-])/[NH+]=C/P(C)C  222 ± 2  134 ± 2